Computed reactions and their energies (gas phase, no zero-point energy; reactants and products apart; closed-shell steps only; ±3 kJ/mol)

reactant: ClC1(CBr)CCCCO1
product: BrCC1=CCCCO1.Cl
reaction energy: 77 kJ/mol

reactant: ClC1(CBr)CCCCO1
product: Br/C=C1/CCCCO1.Cl
reaction energy: 99 kJ/mol

reactant: ClC1(CBr)CCCCO1
product: O=C(CBr)CCCCCl
reaction energy: 17 kJ/mol

reactant: ClC1(CBr)CCCCO1
product: C=CCCC(O)(Cl)CBr
reaction energy: 58 kJ/mol

reactant: ClC1(CBr)CCCCO1
product: OCCC/C=C(\Cl)CBr
reaction energy: 78 kJ/mol

reactant: CCC=C=C(C)C(C)CN
product: C=C(C)C(C)=C=CCC.N
reaction energy: 39 kJ/mol

reactant: CCC=C=C(C)C(C)CN
product: C=N.CCC=C=C(C)CC
reaction energy: 92 kJ/mol

reactant: N#CC(=O)NOCCl
product: N#CC(=N)O.O=CCl
reaction energy: -119 kJ/mol

reactant: N#CC(=O)NOCCl
product: N#C/C(O)=N\OCCl
reaction energy: 15 kJ/mol

reactant: N#CC(=O)NOCCl
product: C#N.O=C=NOCCl
reaction energy: 92 kJ/mol

reactant: N#CC(=O)NOCCl
product: N#CC(=O)NCOCl
reaction energy: -14 kJ/mol

reactant: N#CC(=O)NOCCl
product: C=O.N#CC(=N)OCl
reaction energy: 136 kJ/mol

reactant: CC1=C(Br)C(CCN)CS1
product: C=CN.CC1SCC=C1Br
reaction energy: 99 kJ/mol

reactant: CC1=C(Br)C(CCN)CS1
product: CC(=S)/C(Br)=C(\C)CCN
reaction energy: 75 kJ/mol

reactant: CC1=C(Br)C(CCN)CS1
product: CC1(Br)C=C(CCN)CS1
reaction energy: -4 kJ/mol

reactant: CC1=C(Br)C(CCN)CS1
product: C/C=C(\Br)C(C=S)CCN
reaction energy: 93 kJ/mol

reactant: CC1=C(Br)C(CCN)CS1
product: C=C(CCN)C(Br)C(C)=S
reaction energy: 79 kJ/mol

reactant: N=CC(N)C=O.ON1CNC1
product: N=C[C@@H](N)[C@@H](O)N1CN(O)C1
reaction energy: -59 kJ/mol

reactant: N=CC(N)C=O.ON1CNC1
product: N=C[C@@H](N)[C@H](O)N1CN(O)C1
reaction energy: -68 kJ/mol

reactant: N=CC(N)C=O.ON1CNC1
product: N=CCN.O=CON1CNC1
reaction energy: -30 kJ/mol

reactant: CCC(C)(O)NC
product: CCC(C)=O.CN
reaction energy: 39 kJ/mol

reactant: CCC(C)(O)NC
product: CC/C(C)=N/C.O
reaction energy: 44 kJ/mol

reactant: CCC(C)(O)NC
product: C/C=C(/C)NC.O
reaction energy: 62 kJ/mol

reactant: CCC(C)(O)NC
product: C=C(O)CC.CN
reaction energy: 88 kJ/mol

reactant: CCC(C)(O)NC
product: C/C=C(\C)O.CN
reaction energy: 88 kJ/mol

reactant: CCC(C)(O)NC
product: C.CCC(=O)NC
reaction energy: -30 kJ/mol

reactant: CCC(C)(O)NC
product: CC.CNC(C)=O
reaction energy: -21 kJ/mol

reactant: CNSC1NC(C)=C1OC
product: CNS/C=C(\OC)C(C)=N
reaction energy: -71 kJ/mol

reactant: CNSC1NC(C)=C1OC
product: CNS[C@@]1(OC)C=N[C@H]1C
reaction energy: -7 kJ/mol

reactant: C=CN(S)C(C)F
product: C/C=[N+](/[S-])C(C)F
reaction energy: 16 kJ/mol

reactant: C=CN(S)C(C)F
product: C/C=N/S.C=CF
reaction energy: 91 kJ/mol

reactant: C=CN(S)C(C)F
product: C/C=N\S.C=CF
reaction energy: 93 kJ/mol

reactant: C=CN(S)C(C)F
product: [CH-]=C[NH+](S)C(C)F
reaction energy: 313 kJ/mol

reactant: C=CN(S)C(C)F
product: C=CF.C=CNS
reaction energy: 118 kJ/mol

reactant: CC(C)=N/C(C)=C/O
product: CC1=NC(C)(C)C1O
reaction energy: 8 kJ/mol

reactant: CC(C)=N/C(C)=C/O
product: C=C(C)/N=C(/C)CO
reaction energy: 13 kJ/mol

reactant: CC(C)=N/C(C)=C/O
product: C=C(C)N/C(C)=C/O
reaction energy: 19 kJ/mol

reactant: CC(C)=N/C(C)=C/O
product: CC(C)=NC(C)C=O
reaction energy: -28 kJ/mol

reactant: CC(C)=N/C(C)=C/O
product: CC1=N[C@@H](C)C[C@H]1O
reaction energy: -73 kJ/mol

reactant: CC1(C)C2=CCSC1(Cl)O2
product: C=CC(=O)C(C)(C)C(=S)Cl
reaction energy: -171 kJ/mol

reactant: CC1(C)C2=CCSC1(Cl)O2
product: CC(C)=C=CCSC(=O)Cl
reaction energy: -152 kJ/mol

reactant: C[C@@H]1C=C[C@@](O)(Br)[C@H]1S
product: Br.C[C@@H]1C=CC(=O)[C@H]1S
reaction energy: 29 kJ/mol

reactant: C[C@@H]1C=C[C@@](O)(Br)[C@H]1S
product: Br.CC1=CC=C(O)C1S
reaction energy: 73 kJ/mol

reactant: C[C@@H]1C=C[C@@](O)(Br)[C@H]1S
product: C[C@@H]1C[C@@H]2O[C@]2(Br)[C@H]1S
reaction energy: 68 kJ/mol

reactant: C[C@@H]1C=C[C@@](O)(Br)[C@H]1S
product: C=C[C@@H](C)[C@H](S)C(=O)Br
reaction energy: 27 kJ/mol

reactant: COC/[O+]=C1/C=CC(=O)C(C(F)F)=C1
product: C=[O+]COC1C=CC(=O)C(C(F)F)=C1
reaction energy: 77 kJ/mol